Reactions found by calculation (gas phase, electronic energies; reactants and products apart; closed-shell steps only; from a machine-learned potential)

BC1(C=[NH:1])CO1.CC(=O)[NH:2][N:3]1C=N[O:4]1 → BC1(C=[NH:1])CO1.CC(=O)/[N:2]=[N:3]\C=N/[OH:4] (exchange): broken N1–H5, N2–H6, N3–O4; formed N1–H6, H5–O4; barrier 73 ± 4 kJ/mol; reaction energy -87 ± 4 kJ/mol


C=C(F)C[C@H]1[O:1][C@@H:2]1[SH:3] → C=C(F)CC([OH:1])[CH:2]=[S:3] (rearrangement): broken O1–C2, S3–H4; formed O1–H4; barrier 156 ± 2 kJ/mol; reaction energy -59 ± 2 kJ/mol

C=C(F)C[C@H:1]1[O:2][C@@H:3]1[SH:4] → C=C(F)C[C:1](=[O:2])[CH:3]=[S:4].[H:5][H:6] (loss of hydrogen): broken C1–H5, O2–C3, S4–H6; formed H5–H6; barrier 251 ± 2 kJ/mol; reaction energy 55 ± 2 kJ/mol


FC1OCC[CH2:1][C:2]1(Br)[Br:3] → FC1OCC[CH:1]=[C:2]1Br.[BrH:3] (loss of hydrogen bromide): broken C1–H4, C2–Br3; formed Br3–H4; barrier 248 ± 3 kJ/mol; reaction energy 63 ± 3 kJ/mol

F[CH:1]1OCCC[C:2]1(Br)[Br:3] → F[C:1]1=[C:2](Br)CCCO1.[BrH:3] (loss of hydrogen bromide): broken C1–H4, C2–Br3; formed Br3–H4; barrier 265 ± 9 kJ/mol; reaction energy 73 ± 3 kJ/mol

FC1OC[CH2:1][CH2:2][C:3]1(Br)[Br:4] → F[C@H]1OC[CH2:1][C@@:3]1(Br)[CH2:2][Br:4] (rearrangement): broken C1–C2, C3–Br4; formed C1–C3, C2–Br4; barrier 313 ± 3 kJ/mol; reaction energy -18 ± 3 kJ/mol

FC1C(Br)(Br)C[CH2:3][CH2:2][O:1]1 → FC(C(Br)(Br)C[CH:3]=[CH2:2])[OH:1] (rearrangement): broken O1–C2, C3–H4; formed O1–H4; barrier 335 ± 3 kJ/mol; reaction energy 40 ± 3 kJ/mol

F[CH:1]1C(Br)(Br)CC[CH2:3][O:2]1 → F[C:1](C(Br)(Br)CC[CH3:3])=[O:2] (rearrangement): broken C1–H4, O2–C3; formed C3–H4; barrier 378 ± 9 kJ/mol; reaction energy -30 ± 3 kJ/mol

FC1C(Br)(Br)C[CH2:3][CH2:2][O:1]1 → F[C@@H]1C(Br)(Br)C[C@@H:3]([CH3:2])[O:1]1 (rearrangement): broken O1–C2, C3–H4; formed O1–C3, C2–H4; barrier 392 ± 3 kJ/mol; reaction energy -9 ± 3 kJ/mol


C[C@:1]1([O:2]C#[N:3])[CH2:4][C@H:5]1O → C/[C:1]([CH2:4][N:3]=C=[O:2])=[CH:5]/O (rearrangement): broken C1–O2, C4–C5; formed N3–C4; barrier 165 ± 2 kJ/mol; reaction energy -145 ± 2 kJ/mol

O[C@@H]1C[C@:2]1([CH3:1])[O:3]C#[N:4] → C(=[O:3])=[NH:4].OC1C[C:2]1=[CH2:1] (loss of isocyanic acid): broken C1–H5, C2–O3; formed N4–H5; barrier 178 ± 3 kJ/mol; reaction energy 25 ± 2 kJ/mol

C[C@@:1]1([O:2]C#[N:3])[C@H](O)[CH2:4]1 → C(=[O:2])=[NH:3].C[C:1]1=[CH:4]C1O (loss of isocyanic acid): broken C1–O2, C4–H5; formed N3–H5; barrier 188 ± 2 kJ/mol; reaction energy 43 ± 2 kJ/mol

C[C@:1]1([O:2]C#[N:3])C[C@H]1O → C[C@:1]1([N:3]=C=[O:2])C[C@H]1O ([1,3] shift of a group): broken C1–O2; formed C1–N3; barrier 286 ± 3 kJ/mol; reaction energy -108 ± 2 kJ/mol


CC[C@:1]1([CH3:2])[C@@H](NC)[C@@:3]1(C)[OH:4] → CC[C:1](C(NC)[C-:3](C)[OH2+:4])=[CH2:2] (rearrangement): broken C1–C3, C2–H5; formed O4–H5; barrier 312 ± 3 kJ/mol; reaction energy 299 ± 3 kJ/mol

CC[C@]1(C)[C@@H](NC)[C@@:1]1([CH3:2])[OH:3] → CC[C@]1(C)[C@@H](NC)[C:1]1=[CH2:2].[OH2:3] (loss of water): broken C1–O3, C2–H4; formed O3–H4; barrier 324 ± 3 kJ/mol; reaction energy 112 ± 3 kJ/mol

CC[C@]1(C)[C@@H](NC)[C@@:1]1([CH3:2])[OH:3] → CC[C@]1(C)[C@@H](NC)[C:1]1=[O:3].[CH4:2] (loss of methane): broken C1–C2, O3–H4; formed C2–H4; barrier 407 ± 3 kJ/mol; reaction energy 111 ± 3 kJ/mol


CC/C(C)=[C:1](\[OH:2])[PH:3]C → CCC(C)=[C:1]=[P:3]C.[OH2:2] (loss of water): broken C1–O2, P3–H4; formed O2–H4; barrier 263 ± 2 kJ/mol; reaction energy 83 ± 2 kJ/mol

CP/C(=C(\C)[CH2:2][CH3:1])[OH:3] → CPC(C(C)=[CH2:2])=[O:3].[CH4:1] (loss of methane): broken C1–C2, O3–H4; formed C1–H4; barrier 273 ± 2 kJ/mol; reaction energy 31 ± 2 kJ/mol

CC/[C:1](C)=C(/PC)[OH:2] → CC[CH:1](C)C(PC)=[O:2] (rearrangement): broken O2–H3; formed C1–H3; barrier 288 ± 2 kJ/mol; reaction energy -45 ± 2 kJ/mol


COCC([NH:1]C)=[NH:2] → COC/C(=[N:1]\C)[NH2:2] ([1,3] hydrogen shift): broken N1–H3; formed N2–H3; barrier 205 ± 2 kJ/mol; reaction energy 13 ± 2 kJ/mol

CNC(=[NH:1])[CH2:2]OC → CN/C([NH2:1])=[CH:2]\OC ([1,3] hydrogen shift): broken C2–H3; formed N1–H3; barrier 270 ± 2 kJ/mol; reaction energy 54 ± 2 kJ/mol

CNC(=[NH:1])[CH2:2][O:3][CH3:4] → CNC([NH2:1])=[CH2:2].[O:3]=[CH2:4] (loss of formaldehyde): broken C2–O3, C4–H5; formed N1–H5; barrier 270 ± 2 kJ/mol; reaction energy 76 ± 2 kJ/mol

CO[CH2:3][C:2](=N)[NH:1]C → CO[CH3:3].C[N:1]=[C:2]=N (fragmentation): broken N1–H4, C2–C3; formed C3–H4; barrier 420 ± 2 kJ/mol; reaction energy 109 ± 2 kJ/mol


CS[C:3](Cl)=[S:4].C[C:1](=C=[NH:2])C#N → CS[C:3](Cl)([C:1](C)(C#N)C#[N:2])[SH:4] (addition): broken N2–H5; formed C1–C3, H5–S4; barrier 86 ± 3 kJ/mol; reaction energy -101 ± 3 kJ/mol

CS[C:3](Cl)=[S:4].C[C:1](=C=[NH:2])C#N → CS[CH:3](Cl)[S:4][C:1](C)(C#N)C#[N:2] (addition): broken N2–H5; formed C1–S4, H5–C3; barrier 101 ± 3 kJ/mol; reaction energy -91 ± 3 kJ/mol

CC(C#[N:2])=[C:1]=N.CS[C:3](Cl)=[S:4] → CS[C:3]1(Cl)[N:2]=C=C(C)[C:1](=N)[S:4]1 ([4+2] cycloaddition): formed C1–S4, N2–C3; barrier 126 ± 3 kJ/mol; reaction energy 52 ± 3 kJ/mol

CS[C:3](Cl)=[S:4].C[C:1](C#N)=[C:2]=N → CS[C@@:3]1(Cl)[C@@:1](C)(C#N)[C:2](=N)[S:4]1 ([2+2] cycloaddition): formed C1–C3, C2–S4; barrier 133 ± 3 kJ/mol; reaction energy -106 ± 3 kJ/mol